Easiest reactions found, calculated (gas phase, electronic energies; products apart; closed-shell steps only; from a machine-learned potential, ±0.03 eV)

reaction, barrier, reaction energy (eV)
C/N=N\CC(=O)NCO>>C/N=N\CC(=N)O.C=O  1.38  1.40
C/N=N\CC(=O)NCO>>C/N=N\C/C(O)=N\CO  2.36  0.79
C/N=N\CC(=O)NCO>>C/N=N\C=C(\O)NCO  2.55  0.68
C/N=N\CC(=O)NCO>>C=NC(=O)C/N=N\C.O  2.64  1.27
C/N=N\CC(=O)NCO>>C/N=N\CC(N)=O.C=O  2.89  0.84
C/N=N\CC(=O)NCO>>C=NN=C.O=CNCO  2.95  0.76
CCO[C@@]1(C)CO[C@@H]1CC>>C/C=C/C(C)(CO)OCC  2.83  -0.33
CCO[C@@]1(C)CO[C@@H]1CC>>C=O.CC/C=C(\C)OCC  2.91  0.43
CCO[C@@]1(C)CO[C@@H]1CC>>C=C(C)OCC.CCC=O  2.95  0.01